Computed activation energies (gas phase, electronic energies)

reaction, barrier (kJ/mol)
C=C1C(=O)OCNC1C>>C=NC(C)C(=C)C(=O)O  164 ± 3
C=C1C(=O)OCNC1C>>CC(=C=O)C(C)NC=O  297 ± 3
C=C1C(=O)OCNC1C>>C/C=C(/C)C(=O)OC=N  299 ± 3
C=C1C(=O)OCNC1C>>C=CC(=O)OC/N=C/C  324 ± 9
C=C1C(=O)OCNC1C>>C=C=C(O)OC/N=C/C  327 ± 3
C=C1C(=O)OCNC1C>>C=C=C(O)OCNC=C  340 ± 3
C=C1C(=O)OCNC1C>>C=CC(=C)C(=O)OCN  344 ± 3